Lowest calculated barriers found (gas phase, electronic energies; products apart, ions in contact; closed-shell steps only)

Cl[C@@H]1[C@H]2C=C(Br)[C@@H]12
  ClC1C=CC(Br)=C1   activation energy 30.0 ± 2.2 kcal/mol   reaction energy -42.1 ± 0.5 kcal/mol
  Cl/C=C1\C=CC1Br   activation energy 62.9 ± 2.1 kcal/mol   reaction energy -18.1 ± 0.5 kcal/mol
  Cl/C=C1\C=C(Br)C1   activation energy 63.7 ± 2.1 kcal/mol   reaction energy -19.0 ± 0.5 kcal/mol
  ClC1=CCC(Br)=C1   activation energy 65.8 ± 0.5 kcal/mol   reaction energy -45.4 ± 0.5 kcal/mol

* * *

COC[O+](C)CC=O
  C=O.COC/C=[O+]\C   activation energy 56.5 ± 0.3 kcal/mol   reaction energy +6.1 ± 0.3 kcal/mol
  COC[O+](C)/C=C/O   activation energy 67.8 ± 0.3 kcal/mol   reaction energy +8.5 ± 0.3 kcal/mol

* * *

C/C(Cl)=C(\N)O
  CC(Cl)=C=O.N   activation energy 43.2 ± 0.4 kcal/mol   reaction energy +23.4 ± 0.4 kcal/mol
  CC(Cl)=C=N.O   activation energy 67.0 ± 0.4 kcal/mol   reaction energy +29.0 ± 0.4 kcal/mol